Addition, calculated barrier and reaction energy (electronic energies, gas phase; relative to separate molecules; closed-shell steps only)

(barrier, reaction energy; eV)
- C#[N+][O-].CCCS → CCCS/C=N\O: 0.64 ± 0.02, -1.49 ± 0.02
- C=P.NC(=O)CS → CPO/C(N)=C/S: 1.07 ± 0.02, -0.58 ± 0.02
- CC(=O)CS.Nc1ccccc1 → CC(O)(CS)Nc1ccccc1: 1.41 ± 0.04, -0.43 ± 0.04
- C=P.CC(=O)NCS → CPO/C(C)=N\CS: 1.60 ± 0.02, -0.74 ± 0.02
- C=P.CC(C)CS → CC(C)CSCP: 1.62 ± 0.02, -1.00 ± 0.02
- C=COC.CC(=O)CCS → COC(C)O/C(C)=C/CS: 1.65 ± 0.03, -0.32 ± 0.03
- C=CO.Fc1ccc(CS)cc1 → CC(O)SCc1ccc(F)cc1: 1.76 ± 0.04, -1.01 ± 0.04
- C=CO.CC(=O)CS → C/C(=C/S)OCCO: 1.96 ± 0.03, -0.09 ± 0.02
- OCS.c1cc[nH]c1 → OCSC1C=CNC1: 2.00 ± 0.02, 0.10 ± 0.02
- SCC1CCC1.c1c[nH]cn1 → C1=NC(SCC2CCC2)CN1: 2.10 ± 0.04, -0.02 ± 0.03
- C=CC(=C)OC.NCCS → CO/C(C)=C/CC(N)CS: 2.24 ± 0.09, -1.02 ± 0.03
- CS(=O)(=O)CS.NO → CS(=O)(O)(CS)NO: 2.25 ± 0.03, 1.93 ± 0.03
- C=P.N#CCCS → C=P/N=C/CCS: 2.27 ± 0.02, -0.52 ± 0.02
- C=CC(=C)C.OB(O)CS → C=C(C)CCOB(O)CS: 2.66 ± 0.03, -0.25 ± 0.03
- C=C/C=C/OC.FCCS → C=CC[C@@H](OC)[C@H](F)CS: 3.94 ± 0.03, -0.82 ± 0.03